Lowest calculated barriers found (gas phase, electronic energies; reactants and products apart; machine-learned potential)

reaction, barrier, reaction energy (kcal/mol)
NSC1=NCC1.S=C1ON2CC12>>ON1CC1C(=S)NSC1=NCC1,35.3 ± 0.9,-29.0 ± 0.8
NSC1=NCC1.S=C1ON2CC12>>NS[C@]1([C@]2(S)ON3C[C@H]32)CC=N1,45.3 ± 0.8,-5.9 ± 0.8
C=C(SCF)C(=O)C=O>>O=CC1=C(SCF)CO1,48.5 ± 0.6,+21.0 ± 0.6
C=C(SCF)C(=O)C=O>>C=C(/[S+]=C/F)/C(O)=C\[O-],55.9 ± 2.1,+50.2 ± 2.1
C=C(SCF)C(=O)C=O>>C=C([C]O)SCF.[C-]#[O+],58.9 ± 0.6,+46.1 ± 0.6
C=C(SCF)C(=O)C=O>>C=C1SC(F)O/C1=C\O,71.8 ± 2.1,-7.0 ± 0.7
CC[C@H](C)[C@H](C)OCO>>C=O.CC[C@H](C)[C@H](C)O,47.1 ± 0.4,+16.5 ± 0.4
CC[C@H](C)[C@H](C)OCO>>C=CC(C)CC.OCO,68.8 ± 0.4,+16.3 ± 0.4
C=C=C=NC(=O)NC>>C=C=CN=C=O.C=N,47.8 ± 0.6,+16.2 ± 0.6
C=C=C=NC(=O)NC>>C=C=C=N.CN=C=O,49.7 ± 0.6,+18.9 ± 0.6
C=C=C=NC(=O)NC>>C=C=C=N/C(O)=N\C,50.4 ± 0.6,+16.0 ± 0.6
C#CCC(CN)OC(C)=O>>C#CC[C@H]1CN[C@](C)(O)O1,44.1 ± 0.7,+6.0 ± 0.7
C#CCC(CN)OC(C)=O>>C[C@]1(O)C=C=C[C@H](CN)O1,67.2 ± 0.7,+33.7 ± 0.7
C#CCC(CN)OC(C)=O>>C#CCC(=C)OC(C)=O.N,73.0 ± 0.7,+16.8 ± 0.7
C#CCC(CN)OC(C)=O>>C=C1CC(OC(C)=O)CN1,78.9 ± 0.7,-29.2 ± 0.7
C#CCC(CN)OC(C)=O>>CC(=O)OC1CC=CNC1,83.3 ± 0.7,-31.7 ± 0.7
NC[NH+]1CC1c1ccco1>>NC/[NH+]=C\Cc1ccco1,30.3 ± 0.8,-11.7 ± 0.7